Easiest reactions found, calculated (gas phase, electronic energies; products apart; machine-learned potential, ±3 kJ/mol)

**C/C=N/N(COC)C1=COC1**
- C=C(C=O)N(COC)/N=C/C: ΔE = -111 kJ/mol; Ea = 125 kJ/mol
- CC#N.COCN=C1COC1: ΔE = -100 kJ/mol; Ea = 132 kJ/mol